Easiest reactions found, calculated (electronic energies, gas phase; relative to the pair in contact; products in contact; closed-shell steps only)

C=[N+]([O-])[O-].N=CO
1. O=NO.[CH2-]OC=N; barrier 3.51 ± 0.09 eV, ΔE = 2.02 ± 0.02 eV

C=CC(=O)CF.[OH-]
1. C=C=C([O-])CF.O; barrier 0.27 ± 0.02 eV, ΔE = -0.01 ± 0.02 eV  (hydrogen transfer between molecules)
2. O.[CH-]=CC(=O)CF; barrier 0.50 ± 0.02 eV, ΔE = 0.38 ± 0.02 eV  (hydrogen transfer between molecules)

C=CC(=O)CN(C)C.C[S-]
1. C=C/C([O-])=C/N(C)C.CS; barrier 0.55 ± 0.03 eV, ΔE = 0.21 ± 0.03 eV  (hydrogen transfer between molecules)
2. C=CSC.CN(C)C[C-]=O; barrier 2.66 ± 0.03 eV, ΔE = 1.99 ± 0.03 eV  (substitution at carbon)
3. C.C=CC(=O)CN=C.C[S-]; barrier 3.81 ± 0.03 eV, ΔE = 0.37 ± 0.03 eV  (loss of methane)